Calculated reactions, lowest barriers found (electronic energies, gas phase; products apart; closed-shell steps only)

reaction, barrier, reaction energy (kJ/mol)
CC1=C[C@H](F)C[C@H]1Cl -> CC1=CCC(F)=C1.Cl | 192 ± 2 | 76 ± 2
CC1=C[C@H](F)C[C@H]1Cl -> CC1=CC(F)C=C1.Cl | 224 ± 2 | 93 ± 2
CC1=C[C@H](F)C[C@H]1Cl -> CC1=C(Cl)CC=C1.F | 236 ± 2 | 45 ± 2
CC1=C[C@H](F)C[C@H]1Cl -> CC1=CC=CC1Cl.F | 237 ± 2 | 58 ± 2
CC/C(Cl)=C/ON -> CC=C=CON.Cl | 338 ± 2 | 139 ± 2
CC/C(Cl)=C/ON -> CC[C@H](Cl)[C@@H]1NO1 | 357 ± 2 | 2 ± 2
CO[Si@]1(C)[C@H]2NN21 -> CO/[Si](C)=N\C=N | 125 ± 2 | -209 ± 2
CO[Si@]1(C)[C@H]2NN21 -> CO/[Si](C)=N/C=N | 145 ± 9 | -204 ± 2
CO[Si@]1(C)[C@H]2NN21 -> C=[Si](OC)C1NN1 | 259 ± 2 | 104 ± 2
C/C=C(O)/C(N)=C/OC -> C/C=C(\[O-])C(=[NH2+])COC | 161 ± 3 | 49 ± 3
C/C=C(O)/C(N)=C/OC -> CCC(=O)/C(N)=C/OC | 248 ± 3 | -54 ± 3
CC(C)=C(O)N(C)P -> CC(C)=C=O.CNP | 160 ± 2 | 70 ± 2
CC(C)=C(O)N(C)P -> CC(C)C(=O)N(C)P | 193 ± 2 | -101 ± 2
C=CC(=S)C(C)(C)C(C)N -> C=C=C(S)C(C)(C)C(C)N | 250 ± 3 | 57 ± 3
C=CC(=S)C(C)(C)C(C)N -> C/C=C1\SNC(C)C1(C)C | 269 ± 3 | -43 ± 3
C=CC(=S)C(C)(C)C(C)N -> C/C=C1\SCC(N)C1(C)C | 302 ± 9 | -88 ± 3
C=CC(=S)C(C)(C)C(C)N -> C.C=CC(=S)C(C)(C)C=N | 348 ± 9 | 59 ± 3
C=C[C@]1(C=S)ON[C@@H]1C -> C=C/C(=C/S)O/N=C\C | 119 ± 3 | -71 ± 3
C=C[C@]1(C=S)ON[C@@H]1C -> C=CC(=O)C=S.CC=N | 178 ± 9 | -140 ± 3
C=C[C@]1(C=S)ON[C@@H]1C -> C=CNO/C(C=S)=C\C | 196 ± 3 | -25 ± 3
C=C[C@]1(C=S)ON[C@@H]1C -> C=CC(=C=S)C(C)NO | 278 ± 3 | -41 ± 3
[BH3-]/[O+]=C\c1ccncc1 -> BO/C=C1/C=CN=CC1 | 94 ± 3 | -65 ± 3
CC(=O)C(C)(C)C(=O)O -> CC(C)=C(C)O.O=C=O | 115 ± 2 | 22 ± 2
CC(=O)C(C)(C)C(=O)O -> C=C(O)C(C)(C)C(=O)O | 290 ± 2 | 45 ± 2
CC(=O)C(C)(C)C(=O)O -> C=C=O.CC(C)C(=O)O | 381 ± 2 | 112 ± 2
CON(CN)CC(C)C -> CC(C)C/N=C/N.CO | 249 ± 3 | -119 ± 3
CON(CN)CC(C)C -> C=NCN.COC(C)C | 352 ± 9 | -38 ± 3
CON(CN)CC(C)C -> C=CC.CON(C)CN | 383 ± 9 | 100 ± 3
C1=C[C@]2([S+]=C1)[C@H]1CC[C@H]12 -> C1=C[C@H]2[S+]=C1[C@@H]1CC[C@H]21 | 353 ± 9 | 183 ± 3
CC(=O)[Si@](C)(N)[C@H](C)O -> CC(O)[Si](C)(C)N.[C-]#[O+] | 214 ± 3 | -11 ± 3
CC(=O)[Si@](C)(N)[C@H](C)O -> C=C(O)[Si@](C)(N)[C@H](C)O | 273 ± 3 | 28 ± 3
CC(=O)[Si@](C)(N)[C@H](C)O -> C=C[Si](C)(N)C(C)=O.O | 285 ± 3 | 50 ± 3
CC(=O)[Si@](C)(N)[C@H](C)O -> C.CC(=O)[Si](C)(N)C=O | 373 ± 9 | 73 ± 3